Calculated barriers (gas phase, no zero-point energy; relative to separate molecules; closed-shell steps only)

**C#[N+][O-].FCC(F)(F)F**
→ O/N=C\C(F)C(F)(F)F: barrier 2.27 ± 0.03 eV  (addition)
→ F.[O-][N+]#CCC(F)(F)F: barrier 3.40 ± 0.03 eV
→ F.[O-][N+]#CC(F)(F)CF: barrier 3.47 ± 0.03 eV
→ C#[N+]OCC(F)(F)F.[F-]: barrier 3.61 ± 0.03 eV  (substitution at carbon)

* * *

**NC1(N)OC1O**
→ N=C(N)C(O)O: barrier 0.28 ± 0.02 eV
→ N.NC(=O)C=O: barrier 0.90 ± 0.02 eV  (loss of ammonia)
→ NC(N)(O)C=O: barrier 1.60 ± 0.02 eV

* * *

**C=CN(C)C.CC(=O)OC(C)=O**
→ C=C(N(C)C)C(C)(O)OC(C)=O: barrier 3.93 ± 0.04 eV  (addition)

* * *

**C=[N+](C)[O-].CC(=O)OC(=O)CO**
→ CC(=O)OC(=O)COCN(C)O: barrier 0.90 ± 0.04 eV  (addition)
→ C=C=O.CN(O)COC(=O)CO: barrier 1.55 ± 0.04 eV
→ C=NC.CC1(OC(=O)CO)OO1: barrier 2.05 ± 0.04 eV

* * *

**NC1CP[SiH2]CO1**
→ N=CCP[SiH2]CO: barrier 2.25 ± 0.02 eV
→ N/C=C/P[SiH2]CO: barrier 2.61 ± 0.02 eV
→ COC1CP[SiH2]N1: barrier 2.84 ± 0.02 eV
→ [NH2+]=CCP[SiH-]CO: barrier 2.93 ± 0.02 eV
→ COC(N)CP=[SiH2]: barrier 3.21 ± 0.02 eV
→ CP[SiH2]COC=N: barrier 3.52 ± 0.02 eV

* * *

**CCC(F)N(C)O**
→ C=NC(F)CC.O: barrier 2.74 ± 0.02 eV  (loss of water)
→ CC/C(F)=N/C.O: barrier 2.76 ± 0.02 eV  (loss of water)